Computed reactant, transition state and product (gas phase, electronic energies; ±0.7 kcal/mol)

CCCCCOC(F)(F)F → C=CCCC.OC(F)(F)F

21
reactant, positions in Å
C 0.04 -0.49 -0.62
C -0.05 1.02 -0.42
C -1.42 1.49 0.04
C 1.43 -0.93 -1.03
C 1.52 -2.43 -1.27
O -1.87 0.87 1.27
C -1.23 1.20 2.39
F -1.00 2.52 2.50
F -0.03 0.60 2.51
F -1.97 0.82 3.42
H -0.68 -0.79 -1.38
H -0.25 -1.00 0.30
H 0.72 1.35 0.28
H 0.15 1.53 -1.36
H -1.45 2.57 0.17
H -2.18 1.20 -0.67
H 2.14 -0.64 -0.25
H 1.74 -0.40 -1.93
H 1.22 -2.99 -0.38
H 2.53 -2.74 -1.53
H 0.86 -2.73 -2.08

21
transition state, 62.4 kcal/mol above the reactant
C -0.30 -0.58 -1.12
C -0.38 0.80 -0.52
C -1.47 1.21 0.25
C 1.13 -1.02 -1.40
C 1.19 -2.44 -1.94
O -0.52 0.73 2.12
C -0.33 1.65 3.01
F -0.30 2.92 2.46
F 0.83 1.53 3.68
F -1.31 1.70 3.94
H -0.87 -0.61 -2.05
H -0.77 -1.29 -0.43
H -0.01 0.77 0.66
H 0.22 1.59 -0.97
H -1.60 2.24 0.53
H -2.23 0.51 0.55
H 1.72 -0.95 -0.48
H 1.59 -0.33 -2.11
H 0.80 -3.15 -1.21
H 2.21 -2.73 -2.18
H 0.60 -2.53 -2.85

21
product, 8.7 kcal/mol relative to the reactant
C -0.82 -0.56 -1.23
C -0.97 0.84 -0.73
C -1.74 1.20 0.30
C 0.64 -1.03 -1.25
C 0.78 -2.43 -1.82
O 0.93 0.68 1.91
C 0.92 1.67 2.80
F 1.09 2.87 2.23
F 1.89 1.48 3.67
F -0.24 1.74 3.48
H -1.22 -0.62 -2.25
H -1.42 -1.24 -0.62
H 0.20 0.82 1.28
H -0.40 1.60 -1.25
H -1.81 2.23 0.61
H -2.33 0.47 0.84
H 1.04 -1.00 -0.24
H 1.23 -0.33 -1.85
H 0.21 -3.15 -1.23
H 1.82 -2.75 -1.83
H 0.40 -2.48 -2.85

Bond lengths, start to saddle to product (Å; atoms in order): C2–H13 1.09, 1.24, 2.33; C3–O6 1.45, 2.16, 3.16; O6–H13 2.81, 1.55, 0.97


C=C(CP)C(=S)C(C)(C)O → CC(C)(O)C(=S)C1(C)CP1

23
reactant, positions in Å
C 0.35 0.03 -1.87
C 0.93 -0.36 -0.72
C 2.43 -0.53 -0.68
P 3.37 0.78 0.24
C 0.16 -0.68 0.50
S 0.79 -1.71 1.61
C -1.23 -0.09 0.76
C -1.29 1.41 0.47
C -2.28 -0.87 -0.04
O -1.58 -0.20 2.12
H 0.96 0.20 -2.75
H -0.71 0.18 -1.98
H 2.82 -0.53 -1.70
H 2.70 -1.49 -0.23
H 2.75 1.89 -0.37
H 2.54 0.84 1.38
H -2.24 1.78 0.85
H -1.21 1.64 -0.58
H -0.48 1.92 1.01
H -2.14 -0.82 -1.12
H -2.25 -1.92 0.26
H -3.26 -0.47 0.20
H -1.11 -0.97 2.48

23
transition state, 45.2 kcal/mol above the reactant
C 0.69 0.49 -1.53
C 1.00 -0.37 -0.43
C 2.49 -0.58 -0.40
P 3.28 1.10 -0.67
C 0.15 -0.79 0.60
S 0.70 -1.96 1.67
C -1.30 -0.27 0.75
C -1.32 1.25 0.91
C -2.16 -0.75 -0.42
O -1.90 -0.78 1.93
H 1.10 0.18 -2.49
H -0.29 0.95 -1.63
H 2.83 -1.22 -1.23
H 2.83 -1.02 0.53
H 1.66 1.36 -1.35
H 2.74 1.67 0.51
H -2.34 1.55 1.11
H -0.96 1.78 0.04
H -0.71 1.52 1.77
H -1.85 -0.33 -1.38
H -2.12 -1.83 -0.49
H -3.19 -0.45 -0.22
H -1.32 -1.48 2.27

23
product, -5.8 kcal/mol relative to the reactant
C 0.42 0.00 -1.92
C 1.06 -0.35 -0.59
C 2.40 -1.02 -0.72
P 2.53 0.75 -0.16
C 0.21 -0.72 0.57
S 0.50 -2.05 1.47
C -1.00 0.17 0.92
C -0.70 1.66 0.81
C -2.19 -0.24 0.05
O -1.38 -0.02 2.27
H 1.19 0.30 -2.63
H -0.09 -0.87 -2.33
H 2.74 -1.20 -1.73
H 2.64 -1.78 -0.00
H -0.29 0.82 -1.85
H 2.53 0.43 1.22
H -1.57 2.20 1.15
H -0.46 1.96 -0.20
H 0.14 1.91 1.46
H -2.02 -0.09 -1.01
H -2.43 -1.29 0.22
H -3.05 0.37 0.35
H -1.14 -0.93 2.51

Changing bonds at start, saddle and product (Å; atoms numbered as listed): P4–H15 1.41, 1.77, 3.29; C1–H15 3.38, 1.32, 1.08; C2–P4 2.85, 2.73, 1.88


C/N=C1/C(Cl)C(=N)CCN1N → C=NC1=CC(=N)CCN1N.Cl (loss of hydrogen chloride)

22
reactant, positions in Å
C 2.66 0.43 1.31
N 1.30 0.92 1.26
C 0.33 0.35 0.67
C -0.98 1.11 0.73
Cl -2.03 0.39 2.01
C -1.73 1.08 -0.57
N -2.12 2.11 -1.21
C -1.91 -0.30 -1.12
C -0.55 -0.98 -1.21
N 0.21 -0.89 0.04
N 1.34 -1.74 0.09
H 2.73 -0.47 1.93
H 3.06 0.19 0.33
H 3.27 1.21 1.76
H -0.76 2.12 1.05
H -1.90 2.96 -0.69
H -2.38 -0.25 -2.10
H -2.55 -0.87 -0.45
H -0.69 -2.04 -1.42
H 0.03 -0.55 -2.04
H 1.84 -1.70 -0.80
H 1.00 -2.68 0.22

22
transition state, 54.1 kcal/mol above the reactant
C 1.77 -0.06 2.06
N 1.54 0.93 1.12
C 0.72 0.60 0.12
C -0.40 1.44 0.15
Cl -1.29 -0.09 2.39
C -1.66 1.04 -0.46
N -2.68 1.81 -0.55
C -1.69 -0.35 -1.03
C -0.33 -0.73 -1.60
N 0.71 -0.57 -0.58
N 1.94 -1.22 -0.74
H 0.66 -0.13 2.47
H 1.98 -1.06 1.69
H 2.43 0.27 2.85
H -0.29 2.40 0.64
H -2.51 2.69 -0.06
H -2.46 -0.40 -1.80
H -1.94 -1.03 -0.22
H -0.33 -1.78 -1.89
H -0.09 -0.13 -2.48
H 2.30 -1.03 -1.67
H 1.78 -2.22 -0.65

22
product, 5.8 kcal/mol relative to the reactant
C 2.23 -0.00 1.87
N 1.75 0.88 1.09
C 0.67 0.54 0.27
C -0.39 1.39 0.22
Cl -1.29 -0.67 2.96
C -1.61 1.07 -0.50
N -2.62 1.85 -0.68
C -1.66 -0.33 -1.03
C -0.29 -0.77 -1.50
N 0.69 -0.67 -0.42
N 1.98 -1.14 -0.77
H -0.96 0.17 2.04
H 1.84 -1.01 1.94
H 3.06 0.27 2.50
H -0.31 2.32 0.77
H -2.45 2.75 -0.23
H -2.39 -0.39 -1.84
H -1.99 -1.00 -0.23
H -0.30 -1.81 -1.83
H 0.04 -0.15 -2.35
H 2.24 -0.78 -1.68
H 1.93 -2.14 -0.83

Bond lengths, start to saddle to product (Å; atoms in order): C1–H12 1.09, 1.18, 3.20; C4–Cl5 1.80, 2.85, 3.55; Cl5–H12 4.84, 1.96, 1.29